Calculated start, saddle point and product (gas phase, no zero-point energy; ±0.8 kcal/mol)

CC1=CCCC(=O)C1 → C[C@@]12CC[C@@H]1C(=O)C2

Reactant (Å):
C 0.161 2.340 -0.519
C 0.093 0.864 -0.267
C 1.017 0.011 -0.718
C 0.982 -1.469 -0.473
C 0.113 -1.818 0.737
C -1.208 -1.105 0.642
O -2.274 -1.679 0.663
C -1.111 0.398 0.511
H 0.184 2.891 0.422
H -0.721 2.677 -1.065
H 1.045 2.604 -1.096
H 1.843 0.401 -1.302
H 0.604 -1.986 -1.359
H 1.995 -1.842 -0.316
H -0.061 -2.888 0.825
H 0.617 -1.464 1.640
H -2.033 0.763 0.054
H -1.081 0.818 1.523

Transition state (Å), 77.3 kcal/mol above it:
C 0.262 2.291 -0.019
C 0.032 0.846 -0.284
C 1.084 -0.076 -0.450
C 0.700 -1.492 -0.825
C 0.019 -1.898 0.466
C -1.070 -1.090 0.914
O -1.854 -1.336 1.824
C -1.252 0.214 0.083
H 0.075 2.518 1.035
H -0.434 2.900 -0.598
H 1.276 2.590 -0.270
H 2.064 0.297 -0.729
H 0.073 -1.555 -1.722
H 1.594 -2.087 -0.991
H 0.207 -2.841 0.957
H 1.074 -0.468 0.754
H -1.739 -0.175 -0.823
H -1.948 0.883 0.583

Product (Å), at +29.5 kcal/mol:
C 0.535 1.591 0.966
C 0.081 0.451 0.097
C 0.980 -0.002 -1.071
C 0.779 -1.483 -0.664
C -0.007 -1.043 0.606
C -1.497 -1.003 0.337
O -2.401 -1.762 0.552
C -1.430 0.408 -0.256
H -0.124 1.710 1.828
H 0.531 2.529 0.409
H 1.546 1.423 1.337
H 0.643 0.284 -2.066
H 0.204 -2.090 -1.359
H 1.702 -2.008 -0.433
H 0.342 -1.405 1.570
H 2.011 0.324 -0.945
H -1.692 0.482 -1.312
H -2.039 1.113 0.311

Bond lengths, start to saddle to product (Å; atoms in order): C5-H16 1.09, 1.80, 2.89; C2-C5 2.86, 2.84, 1.58; C3-H16 2.81, 1.27, 1.09


C=[NH2+].CC(=O)OC(=O)CCN → C=N.CC(=O)OC(=O)CC[NH3+] (hydrogen transfer between molecules)

Reactant (Å):
C 0.620 0.854 -1.911
C -0.543 0.423 -1.073
O -1.019 -0.674 -1.049
O -1.002 1.459 -0.282
C -1.698 1.187 0.879
O -1.485 0.205 1.538
C -2.650 2.280 1.203
C 1.929 0.607 -1.161
N 2.101 -0.823 -0.837
H 0.600 0.275 -2.833
H 0.540 1.911 -2.150
H -2.131 3.236 1.178
H -3.091 2.107 2.178
H -3.424 2.309 0.438
H 1.938 1.171 -0.229
H 2.746 0.982 -1.779
H 3.041 -0.959 -0.481
H 2.059 -1.361 -1.697
C 0.328 -3.048 1.571
N 0.275 -1.899 1.038
H 1.128 -3.724 1.308
H -0.428 -3.348 2.284
H 0.982 -1.563 0.326
H -0.480 -1.234 1.258

Transition state (Å), 4.5 kcal/mol above it:
C 0.567 0.812 -1.878
C -0.635 0.425 -1.061
O -1.129 -0.663 -1.049
O -1.069 1.478 -0.299
C -1.759 1.230 0.892
O -1.523 0.269 1.559
C -2.704 2.337 1.193
C 1.845 0.558 -1.086
N 2.033 -0.892 -0.801
H 0.562 0.224 -2.794
H 0.523 1.867 -2.133
H -2.169 3.284 1.169
H -3.155 2.177 2.164
H -3.468 2.372 0.418
H 1.821 1.080 -0.130
H 2.698 0.924 -1.652
H 2.983 -1.051 -0.477
H 1.919 -1.434 -1.654
C 0.515 -3.027 1.517
N 0.447 -1.863 1.015
H 1.335 -3.682 1.244
H -0.229 -3.398 2.213
H 1.285 -1.345 0.048
H -0.359 -1.306 1.303

Product (Å), at +2.8 kcal/mol:
C 0.749 1.009 -1.740
C -0.497 0.522 -1.045
O -0.863 -0.620 -1.103
O -1.133 1.499 -0.359
C -1.997 1.134 0.701
O -1.706 0.248 1.440
C -3.176 2.034 0.748
C 1.989 0.363 -1.128
N 1.859 -1.126 -1.042
H 0.669 0.736 -2.792
H 0.845 2.088 -1.667
H -2.850 3.070 0.684
H -3.732 1.860 1.661
H -3.804 1.831 -0.119
H 2.159 0.719 -0.114
H 2.858 0.604 -1.730
H 2.768 -1.573 -1.114
H 1.255 -1.490 -1.777
C 0.939 -2.509 2.238
N 0.673 -1.673 1.318
H 1.846 -3.100 2.183
H 0.287 -2.664 3.092
H 1.403 -1.407 -0.087
H -0.207 -1.179 1.470

Bond lengths, start to saddle to product (Å; atoms in order): N20-H23 1.06, 1.38, 1.60; N9-H23 1.78, 1.22, 1.10